Calculated reactions, lowest barriers found (electronic energies, gas phase; reactants and products apart; ±2 kJ/mol)

reaction, barrier, reaction energy (kJ/mol)
CN(C)/C(F)=N/O >> CN(C)C#[N+][O-].F  149  145
CN(C)/C(F)=N/O >> CN(C)/C(F)=[NH+]/[O-]  253  91
CN(C)/C(F)=N/O >> C/N=C(\F)N(C)O  326  3
CN(C)/C(F)=N/O >> CF.CN=C=NO  427  136
C/N=C/N1C=C=C(OC)NC1 >> C#CC(=N)OC.C=N/C=N/C  171  59
C/N=C/N1C=C=C(OC)NC1 >> C/N=C/N=C/C#COC.C=N  201  136
C/N=C/N1C=C=C(OC)NC1 >> C#C/C(=N\CN/C=N/C)OC  252  -37
C/N=C/N1C=C=C(OC)NC1 >> C/N=C/N1C=CC(OC)=NC1  304  -206
C/N=C/N1C=C=C(OC)NC1 >> C/N=C/N1C=C2C(OC)N2C1  306  93
C/N=C1\CNO1.NC#CS >> C=NC1(/C(N)=C/S)CNO1  138  -166
CC/C(S)=C\C(C)Cl >> C/C=C(S)/C=C/C.Cl  140  60
CC/C(S)=C\C(C)Cl >> C/C=C/C(=S)CC.Cl  169  47
CC/C(S)=C\C(C)Cl >> C=C/C=C(/S)CC.Cl  177  69
CC/C(S)=C\C(C)Cl >> C/C=C\C(S)=C\C.Cl  178  71
CC/C(S)=C\C(C)Cl >> C/C=C\C(=S)CC.Cl  180  63
CC/C(S)=C\C(C)Cl >> C/C=C\C(S)(Cl)CC  189  27
CC/C(S)=C\C(C)Cl >> CCC(=S)CC(C)Cl  226  -19
CC/C(S)=C\C(C)Cl >> CCC(=S)/C=C(/C)Cl.[H][H]  316  129